Lowest calculated barriers found (gas phase, electronic energies; reactants and products apart; closed-shell steps only; from a machine-learned potential)

reactant: F.O=C(O)CC1CO1
product: OC(O)(F)CC1CO1
reaction energy: -2.5 ± 0.6 kcal/mol
barrier: 32.8 ± 0.6 kcal/mol

reactant: F.O=C(O)CC1CO1
product: O.O=C(F)CC1CO1
reaction energy: 6.1 ± 0.6 kcal/mol
barrier: 38.9 ± 0.6 kcal/mol

reactant: F.O=C(O)CC1CO1
product: O=C(O)CC(F)CO
reaction energy: -26.7 ± 0.6 kcal/mol
barrier: 41.3 ± 0.6 kcal/mol

reactant: F.O=C(O)CC1CO1
product: O=C(O)CC(O)CF
reaction energy: -26.1 ± 0.6 kcal/mol
barrier: 41.9 ± 0.6 kcal/mol

reactant: C[Si](C)(C)C1CO1.[SiH4]
product: C=C[Si](C)(C)C.O[SiH3]
reaction energy: -52.3 ± 0.6 kcal/mol
barrier: 46.3 ± 0.7 kcal/mol

reactant: C[Si](C)(C)C1CO1.[SiH4]
product: C[Si](C)(C)CCO[SiH3]
reaction energy: -66.6 ± 0.6 kcal/mol
barrier: 48.8 ± 0.6 kcal/mol

reactant: C[Si](C)(C)C1CO1.[SiH4]
product: CC(O[SiH3])[Si](C)(C)C
reaction energy: -64.2 ± 0.6 kcal/mol
barrier: 52.1 ± 0.6 kcal/mol

reactant: C[Si](C)(C)C1CO1.[SiH4]
product: C[Si](C)(C[SiH3])C1CO1.[H][H]
reaction energy: 3.0 ± 0.6 kcal/mol
barrier: 75.5 ± 0.6 kcal/mol

reactant: N=C=CPN
product: N.N#CC=P
reaction energy: 6.4 ± 0.3 kcal/mol
barrier: 25.0 ± 0.3 kcal/mol

reactant: N=C=CPN
product: N=C/C=P/N
reaction energy: -11.0 ± 0.3 kcal/mol
barrier: 34.2 ± 0.4 kcal/mol

reactant: N=C=CPN
product: C#CN.N=P
reaction energy: 50.5 ± 0.4 kcal/mol
barrier: 42.9 ± 0.3 kcal/mol

reactant: N=C=CPN
product: N#C/C=P\N.[H][H]
reaction energy: 2.2 ± 0.3 kcal/mol
barrier: 50.7 ± 0.4 kcal/mol

reactant: N=C=CPN
product: N#CCPN
reaction energy: -24.3 ± 0.3 kcal/mol
barrier: 66.8 ± 0.3 kcal/mol

reactant: N=C=CPN
product: C=C=N.N=P
reaction energy: 36.4 ± 0.4 kcal/mol
barrier: 67.5 ± 0.4 kcal/mol

reactant: C=N/C(Cl)=C(/CO)C(=C)N
product: C=C1[NH2+]C[N-]C(Cl)=C1CO
reaction energy: 13.5 ± 0.7 kcal/mol
barrier: 19.8 ± 0.7 kcal/mol

reactant: C=N/C(Cl)=C(/CO)C(=C)N
product: NC1=C(CO)C(Cl)=NCC1
reaction energy: -31.5 ± 0.7 kcal/mol
barrier: 21.6 ± 0.7 kcal/mol

reactant: C=N/C(Cl)=C(/CO)C(=C)N
product: C=NC(Cl)=C=C(C)N.C=O
reaction energy: 33.1 ± 0.7 kcal/mol
barrier: 45.9 ± 0.7 kcal/mol

reactant: C=N/C(Cl)=C(/CO)C(=C)N
product: C=N/C(Cl)=C(/CO)C(C)=N
reaction energy: -6.0 ± 0.7 kcal/mol
barrier: 63.8 ± 0.7 kcal/mol

reactant: CC1CON=C(CO)OC1
product: C[C@@H]1CON[C@@]2(CO2)OC1
reaction energy: 19.8 ± 0.7 kcal/mol
barrier: 46.9 ± 0.7 kcal/mol

reactant: CC1CON=C(CO)OC1
product: C=C(C)CONC(=O)CO
reaction energy: -1.4 ± 0.7 kcal/mol
barrier: 55.9 ± 0.7 kcal/mol

reactant: CC1CON=C(CO)OC1
product: C=C(C)COC(CO)N=O
reaction energy: 25.9 ± 0.7 kcal/mol
barrier: 68.1 ± 0.7 kcal/mol

reactant: CC1CON=C(CO)OC1
product: C=O.[C-]#[N+]OCC(C)CO
reaction energy: 55.1 ± 0.7 kcal/mol
barrier: 70.7 ± 0.7 kcal/mol

reactant: CC1CON=C(CO)OC1
product: CC1CON/C(=C\O)OC1
reaction energy: 10.5 ± 0.7 kcal/mol
barrier: 72.9 ± 0.7 kcal/mol

reactant: CC/C=C(\C=O)C(C)F
product: C/C=C/C(=C\O)C(C)F
reaction energy: 6.5 ± 0.6 kcal/mol
barrier: 34.3 ± 0.6 kcal/mol

reactant: CC/C=C(\C=O)C(C)F
product: CC(F)/C(=C/O)C1CC1
reaction energy: 18.0 ± 0.6 kcal/mol
barrier: 66.8 ± 0.6 kcal/mol

reactant: CC/C=C(\C=O)C(C)F
product: C=C/C(=C\OC)C(C)F
reaction energy: 19.5 ± 0.6 kcal/mol
barrier: 80.1 ± 2.1 kcal/mol

reactant: CC/C=C(\C=O)C(C)F
product: C.C=CC(=C=O)C(C)F
reaction energy: 20.5 ± 0.6 kcal/mol
barrier: 86.4 ± 2.1 kcal/mol

reactant: C=CO.CS(=O)C1CO1
product: CSO.O=CCCC=O
reaction energy: -39.3 ± 0.7 kcal/mol
barrier: 21.8 ± 0.6 kcal/mol

reactant: C=CO.CS(=O)C1CO1
product: [CH2-][S+](OC(C)O)C1CO1
reaction energy: 7.5 ± 0.6 kcal/mol
barrier: 55.6 ± 0.7 kcal/mol

reactant: CN.OCC1CO1
product: CNC(CO)CO
reaction energy: -31.6 ± 0.5 kcal/mol
barrier: 43.1 ± 0.6 kcal/mol